[R]C=C=O with methanol (addition): calculated barriers for 10 substituents R (gas phase, no zero-point energy; relative to separate molecules; lowest routes found)

R = ethyl: CCC=C=O.CO → CC/C=C(\O)OC

barrier, kJ/mol
CO.N#CCC=C=O → CO/C(O)=C/CC#N: 108 ± 2
CO.NC(=O)C=C=O → CO/C(O)=C/C(N)=O: 109 ± 2
CO.O=C=C[N+](=O)[O-] → CO/C(O)=C/[N+](=O)[O-]: 109 ± 2
CO.NC=C=O → CO/C(O)=C/N: 111 ± 2
CO.O=C=CC(F)F → CO/C(O)=C/C(F)F: 112 ± 2
CC(=O)OC=C=O.CO → CO/C(O)=C/OC(C)=O: 115 ± 2
CO.O=C=Cc1ccco1 → CO/C(O)=C/c1ccco1: 120 ± 2
CO.O=C=CS → CO/C(O)=C/S: 122 ± 2
CCC=C=O.CO → CC/C=C(\O)OC: 125 ± 1
C=C=O.CO → C=C(O)OC: 128 ± 1